Calculated reactions (gas phase, electronic energies; relative to separate molecules; machine-learned potential, ±0.8 kcal/mol)

Reactions of C=C[SiH](C)S.C=NSCC#N

| product | barrier (kcal/mol) | kind |
|---|---|---|
| C=NSC=C=N[C@H](C)[Si@@H](C)S | 38 | addition |
| C=NSC=C=NCC[SiH](C)S | 40 | addition |
| C=C[SiH](C)SC(=N)CSN=C | 49 | addition |